Calculated reactions, lowest barriers found (electronic energies, gas phase; products apart; closed-shell steps only; machine-learned potential)

reaction, barrier, reaction energy (kJ/mol)
C=CCCC(CCl)C(=O)O>>O=C1OCCCCC1CCl  229 ± 3  -19 ± 3
C=CCCC(CCl)C(=O)O>>C=CCCC(=C)C(=O)O.Cl  248 ± 3  65 ± 3
C=CCCC(CCl)C(=O)O>>C=CCCCCCl.O=C=O  310 ± 3  -24 ± 3
C=CCCC(CCl)C(=O)O>>C=CCCC(CCl)=C(O)O  323 ± 3  92 ± 3
C=CCCC(CCl)C(=O)O>>C=CCCC(Cl)CC(=O)O  333 ± 3  -4 ± 3
C=CCCC(CCl)C(=O)O>>C=C1CCC(CCl)C1(O)O  334 ± 3  20 ± 3
CS(=O)(=O)CC(B(O)O)C(=O)O>>CS(=O)(=O)CC(B(O)O)=C(O)O  211 ± 4  39 ± 4
CS(=O)(=O)CC(B(O)O)C(=O)O>>C=S1(=O)CC(B(O)O)C(O)(O)O1  265 ± 4  230 ± 4
CS(=O)(=O)CC(B(O)O)C(=O)O>>CS1(=O)=CC(B(O)O)C(O)(O)O1  274 ± 4  246 ± 4
CS(=O)(=O)CC(B(O)O)C(=O)O>>CS(=O)(O)=CC(B(O)O)C(=O)O  284 ± 4  192 ± 4
CS(=O)(=O)CC(B(O)O)C(=O)O>>C=S(=O)(O)CC(B(O)O)C(=O)O  286 ± 4  213 ± 4
COCCCC(=O)O>>C=CCC(=O)O.CO  314 ± 1  78 ± 1
COCCCC(=O)O>>COCCC=C(O)O  323 ± 1  112 ± 1
COCCCC(=O)O>>CCCOC.O=C=O  327 ± 1  -16 ± 1
COCCCC(=O)O>>COCCC=C=O.O  333 ± 1  162 ± 1
COCCCC(=O)O>>CO[C@@H]1CC[C@H](O)O1  382 ± 1  44 ± 1
COCCCC(=O)O>>COC(=O)CCCO  412 ± 1  1 ± 1
O=C(O)C(Cc1ccccc1)C(F)F>>O=C1O[C@@]2(C=CC=CC2)C[C@@H]1C(F)F  271 ± 4  103 ± 4
O=C(O)C(CO)CCCl>>C=O.OC(O)=CCCCl  190 ± 3  184 ± 3
O=C(O)C(CO)CCCl>>OC1(O)OCC1CCCl  234 ± 3  90 ± 3
O=C(O)C(CO)CCCl>>C=C(CCCl)C(=O)O.O  256 ± 3  37 ± 3
O=C(O)C(CO)CCCl>>O.O=C=C(CO)CCCl  323 ± 3  155 ± 3
O=C(O)C(CO)CCCl>>OCC(CCCl)=C(O)O  323 ± 3  79 ± 3
O=C(O)C(CO)CCCl>>O=C=O.OCCCCCl  341 ± 3  -21 ± 3
C=CCC(C(=O)O)C(F)(F)F>>C[C@@H]1C[C@H](C(F)(F)F)C(=O)O1  227 ± 3  -50 ± 3
C=CCC(C(=O)O)C(F)(F)F>>C[C@@H]1C[C@@H](C(F)(F)F)C(=O)O1  231 ± 3  -49 ± 3
C=CCC(C(=O)O)C(F)(F)F>>C=CCO/C(O)=C\C(F)(F)F  238 ± 3  155 ± 3
C=CCC(C(=O)O)C(F)(F)F>>C=CCC=C(F)F.F.O=C=O  250 ± 3  95 ± 3
C=CCC(C(=O)O)C(F)(F)F>>OC1(O)CC=CC1C(F)(F)F  299 ± 3  19 ± 3
C=CCC(C(=O)O)C(F)(F)F>>C=CCC(C(=O)O)=C(F)F.F  303 ± 3  115 ± 3
C=CCC(C(=O)O)C(F)(F)F>>O=C1OCCCC1C(F)(F)F  308 ± 3  -20 ± 3
C=CCC(C(=O)O)C(F)(F)F>>C=CCCC(F)(F)F.O=C=O  315 ± 3  -40 ± 3
C=CCC(C(=O)O)C(F)(F)F>>C=CCC(=C=O)C(F)(F)F.O  331 ± 3  157 ± 3